[1,3] hydrogen shift: 8 computed examples (gas phase, electronic energies; closed-shell steps only; machine-learned potential, ±0.6 kcal/mol)

(reaction energy, barrier; kcal/mol)
- CN(C)C(C)(S)C#CF → C[NH+](C)C(C)([S-])C#CF: 16.3, 28.5
- COC/[NH+]=C(\C)C(F)F → C[OH+]C/N=C(\C)C(F)F: 23.2, 33.9
- CSC1=C(C(N)=O)CC1 → CSC1=C(C(=N)O)CC1: 11.2, 45.7
- CC/C(=N/O)C(=O)NC → CCC(=N/O)/C(O)=N\C: 14.9, 48.2
- CN/C=N/[C@@H](C)S[C@H](O)F → C/N=C/N[C@@H](C)S[C@H](O)F: -5.9, 49.1
- C/C=C(\NO)NCC → CC/N=C(/CC)NO: -5.0, 56.5
- C/C=C(/[SiH3])C(=S)CC → C/C=C([SiH3])\C(S)=C/C: 1.0, 57.0
- CC[C@@]1(N)[C@H](C)[C@H]1O → CC[C@]1([NH3+])[C-](O)[C@H]1C: 69.7, 71.1